Calculated relative energies of isomers, kcal/mol (gas phase, electronic energies; best shapes found; from a machine-learned potential, ±0.6 kcal/mol)

COC1=NCSC=C1  0.0
C=N/C(=C\C=S)OC  24.1
C=NC1(OC)C=CS1  37.6

N=CC(N)CN=C=S  0.0
N#CS[C@@H]1NC[C@H]1N  16.2
N=C1S[C@H]2[C@H](N)CN12  22.9
N=C1N[C@@H]2CN[C@H]2S1  30.8